Calculated reactions, lowest barriers found (gas phase, electronic energies; reactants and products apart; closed-shell steps only)

# CCC(CCO)C(N)=O

| product | barrier (kcal/mol) | reaction energy (kcal/mol) | kind |
|---|---|---|---|
| CC[C@@H]1CCO[C@@]1(N)O | 46 ± 1 | +9 ± 1 |  |
| CCC(CCO)C(=N)O | 48 ± 1 | +16 ± 1 | [1,3] hydrogen shift |
| CCC1CCOC1=O.N | 49 ± 1 | +6 ± 1 | loss of ammonia |
| C=O.CCC(C)C(N)=O | 97 ± 1 | +20 ± 1 | loss of formaldehyde |
| CC[C@@H]1C[C@H](O)O[C@@H]1N | 102 ± 1 | +12 ± 1 |  |

# C=CCC(O)(C#N)OC

| product | barrier (kcal/mol) | reaction energy (kcal/mol) | kind |
|---|---|---|---|
| C=CCC(=O)OC.[C-]#[NH+] | 44 ± 1 | +15 ± 1 |  |
| C=CC.COC(=O)C#N | 44 ± 1 | +5 ± 1 | loss of propene |
| C#N.C=CCC(=O)OC | 49 ± 1 | 0 ± 1 | loss of hydrogen cyanide |
| C=CCN=C=C(O)OC | 59 ± 1 | +44 ± 1 | [3,3] sigmatropic shift |
| CO[C@@]1(C#N)C[C@@H](C)O1 | 65 ± 1 | +5 ± 1 |  |
| C=CCC(O)=C=N.C=O | 69 ± 1 | +46 ± 1 | loss of formaldehyde |
| C=C/C=C(/C#N)OC.O | 69 ± 1 | +13 ± 1 | loss of water |

# COC(O)(CC#N)CC1CCC1

| product | barrier (kcal/mol) | reaction energy (kcal/mol) | kind |
|---|---|---|---|
| CC#N.COC(=O)CC1CCC1 | 65 ± 1 | -6 ± 1 |  |
| CC1CCC1.COC(=O)CC#N | 87 ± 1 | 0 ± 1 |  |

# CCNO[C@@]1(F)C[C@H]1C

| product | barrier (kcal/mol) | reaction energy (kcal/mol) | kind |
|---|---|---|---|
| CC[NH+]([O-])C1(F)CC1C | 72 ± 2 | +15 ± 1 | [1,2] shift of a group |
| C.C=NO[C@@]1(F)C[C@H]1C | 91 ± 2 | +11 ± 1 | loss of methane |

# C=C(F)C(=O)S.N=CCC(F)Br

| product | barrier (kcal/mol) | reaction energy (kcal/mol) | kind |
|---|---|---|---|
| N=C[C@@H](C/C(F)=C(\O)S)[C@H](F)Br | 55 ± 1 | -4 ± 1 | addition |
| N=CCC(F)(Br)C/C(F)=C(\O)S | 62 ± 1 | -9 ± 1 | addition |
| N=C(C/C(F)=C(/O)S)CC(F)Br | 82 ± 1 | -11 ± 1 | addition |

# C=COC(C)C(O)(O)NC

| product | barrier (kcal/mol) | reaction energy (kcal/mol) | kind |
|---|---|---|---|
| C=COC(C)C(=O)O.CN | 30 ± 1 | +1 ± 1 | loss of methylamine |
| C=COC(C)C(=O)NC.O | 38 ± 1 | -9 ± 1 | loss of water |
| C=CC(O)(O)NC.CC=O | 51 ± 1 | +9 ± 1 | loss of acetaldehyde |
| C=COC(C)/C(O)=N/C.O | 53 ± 1 | +10 ± 1 | loss of water |
| C=COC(C)/C(O)=N\C.O | 54 ± 1 | +10 ± 1 | loss of water |

# N[C@@]1(O)[C@@H](O)C[C@@H]2S[Si@@H]21

| product | barrier (kcal/mol) | reaction energy (kcal/mol) | kind |
|---|---|---|---|
| N[C@]12[C@H](C[C@@H]1O)S[Si@@H]2O | 22 ± 1 | -29 ± 1 |  |
| N[C@]1(O)[SiH-][S+]=CC[C@@H]1O | 55 ± 2 | +34 ± 1 | ring opening |

# C[C@@H]1CN(C=O)N[C@H](C)P1C

| product | barrier (kcal/mol) | reaction energy (kcal/mol) | kind |
|---|---|---|---|
| CC(=N)P(C)C(C)C/N=C/O | 77 ± 1 | 0 ± 1 |  |
| C[C@@H]1CN2N[C@H](C[C@H]2O)P1C | 92 ± 1 | +17 ± 1 |  |